Loss of water: 5 computed examples (electronic energies, gas phase; closed-shell steps only; ±0.6 kcal/mol)

barrier in kcal/mol
CON1CC[C@H]1[C@H](O)S | CON1CCC1C=S.O | 40
C=C(O)/C(CN)=C(/C)O | C=C=C(CN)C(C)=O.O | 42
C=C1S/C(=N/C)OCN1O | C=C1N=CO/C(=N\C)S1.O | 63
C/C=C\OCCC(O)Cl | C/C=C\OC/C=C/Cl.O | 80
CCC/C(O)=C(\N)CC | CCC=C=C(N)CC.O | 81